Easiest reactions found, calculated (gas phase, no zero-point energy; products apart; closed-shell steps only; from a machine-learned potential)

C#C[C@@H](C)[C@H](SC)[C@@H](C)CO
* CS[C@H]1[C@H](C)C=COC[C@@H]1C, barrier 348 ± 3 kJ/mol   ΔE -100 ± 3 kJ/mol
* C#C[C@@H](C)[C@@H](CC)SC.C=O, barrier 408 ± 3 kJ/mol   ΔE +84 ± 3 kJ/mol

COC(C)(S)SC
* COC(C)=S.CS, barrier 159 ± 2 kJ/mol   ΔE +25 ± 2 kJ/mol
* CO.CSC(C)=S, barrier 162 ± 2 kJ/mol   ΔE +25 ± 2 kJ/mol
* C=C(S)OC.CS, barrier 248 ± 2 kJ/mol   ΔE +100 ± 2 kJ/mol
* C=C(S)SC.CO, barrier 284 ± 2 kJ/mol   ΔE +77 ± 2 kJ/mol
* CC(=S)S.COC, barrier 329 ± 2 kJ/mol   ΔE +77 ± 2 kJ/mol
* C.COC(=S)SC, barrier 331 ± 2 kJ/mol   ΔE +11 ± 2 kJ/mol

NC[SH+]CC1CCC1
* [NH3+]CSCC1CCC1, barrier 75 ± 2 kJ/mol   ΔE -44 ± 2 kJ/mol
* NC[SH+]C1CCCC1, barrier 152 ± 2 kJ/mol   ΔE -86 ± 2 kJ/mol
* CCCC/C=[S+]/CN, barrier 169 ± 2 kJ/mol   ΔE -33 ± 2 kJ/mol

C[Si](C)(C)C1CC(=O)OC1=O
* C[Si](C)(C)OC1=CCC(=O)O1, barrier 172 ± 3 kJ/mol   ΔE -10 ± 3 kJ/mol
* C[Si](C)(C)C(=C=O)CC(=O)O, barrier 256 ± 3 kJ/mol   ΔE +78 ± 3 kJ/mol
* C[Si](C)(C)C(C=C=O)C(=O)O, barrier 278 ± 3 kJ/mol   ΔE +106 ± 3 kJ/mol
* C[Si](C)(C)C1=C(O)OC(=O)C1, barrier 313 ± 3 kJ/mol   ΔE +82 ± 3 kJ/mol
* C[Si](C)(C)C1C=C(O)OC1=O, barrier 332 ± 3 kJ/mol   ΔE +93 ± 3 kJ/mol
* C[Si]1(C)C[C@@]2(O)C[C@@H]1C(=O)O2, barrier 354 ± 3 kJ/mol   ΔE +39 ± 3 kJ/mol

CC/C=C/C(=O)CC
* CC/C(O)=C/C1CC1, barrier 247 ± 1 kJ/mol   ΔE +76 ± 1 kJ/mol
* CCC=C=C(O)CC, barrier 295 ± 1 kJ/mol   ΔE +110 ± 1 kJ/mol
* C/C=C(O)/C=C/CC, barrier 298 ± 1 kJ/mol   ΔE +40 ± 1 kJ/mol